Isomers by computed energy, kcal/mol (gas phase, electronic energies; best shapes found; from a machine-learned potential, ±0.5 kcal/mol)

isomer,energy
N=N/C=C/C(=O)O,0.0
NN=C=CC(=O)O,1.8
Nn1ccc(=O)o1,15.4
N/N=C/C1OC1=O,20.1

isomer,energy
CC(=O)[C@H]1C[C@]1(C)O,0.0
CC(=O)[C@]1(C)O[C@H]1C,3.5
C[C@@H]1O[C@]12C[C@]2(C)O,37.8